Easiest reactions found, calculated (gas phase, electronic energies; reactants and products apart; from a machine-learned potential, ±0.6 kcal/mol)

# C1P[C@@H]2N[C@H]12.FC1=C(Cl)CN1

| product | barrier (kcal/mol) | reaction energy (kcal/mol) |
|---|---|---|
| F[C@]1(P2C[C@H]3N[C@H]32)NC[C@@H]1Cl | 36.6 | -36.0 |

---

# CNC(=S)OC(N)F

| product | barrier (kcal/mol) | reaction energy (kcal/mol) |
|---|---|---|
| CNC(=O)S.N=CF | 24.2 | 13.6 |
| C/N=C(/S)OC(N)F | 42.6 | 18.8 |
| CNC(=S)OC=N.F | 44.1 | 17.3 |
| CNC(N)=S.O=CF | 47.5 | 4.7 |
| CN=C=S.NC(O)F | 54.7 | 15.0 |
| CNC(F)=S.NC=O | 55.6 | 6.1 |